Computed reactions, easiest found (gas phase, electronic energies; reactants and products apart; ±0.7 kcal/mol)

From CC[C@@]1(C#N)C[C@@](C)(O)O1

| product | barrier (kcal/mol) | reaction energy (kcal/mol) |
|---|---|---|
| CCC(O)(C#N)CC(C)=O | 40.7 | -13.1 |
| C=C(C)O.CCC(=O)C#N | 48.9 | 15.5 |
| C=C(C#N)CC.CC(=O)O | 58.4 | -8.5 |

From CC1(C=S)CO1.NOC1=CN1

| product | barrier (kcal/mol) | reaction energy (kcal/mol) |
|---|---|---|
| CC1(/C=[S+]\[CH-]C(=N)ON)CO1 | 3.4 | -63.5 |

From CC[C@H]1C=C[C@H](Cl)C=C1

| product | barrier (kcal/mol) | reaction energy (kcal/mol) |
|---|---|---|
| CCc1ccccc1.Cl | 30.2 | -17.5 |
| C=C.ClC1C=CC=CC1 | 58.2 | 26.0 |
| CC[C@@H]1[C@H]2C=C(Cl)C[C@H]21 | 70.8 | 10.5 |